Computed reactions, easiest found (gas phase, electronic energies; from a machine-learned potential, ±0.6 kcal/mol)

C=NC(=N)/N=C(\C)Cl

| product | reaction energy (kcal/mol) | barrier (kcal/mol) | kind |
|---|---|---|---|
| C=N/C(N)=N/C(=C)Cl | -1 | 50 | [1,5] hydrogen shift |